Calculated reactions, lowest barriers found (gas phase, electronic energies; relative to the pair in contact; products in contact; ±2 kJ/mol)

Reactions of BrCc1ccco1.C=C[O-]
1. C=COCc1ccco1.[Br-]; barrier 41 kJ/mol, ΔE -115 kJ/mol
2. [O-]/C=C\C1(CBr)C=CCO1; barrier 170 kJ/mol, ΔE -12 kJ/mol

---

Reactions of CC(C)CBr.[Cl-]
1. CC(C)CCl.[Br-]; barrier 60 kJ/mol, ΔE -25 kJ/mol
2. C=C(C)C.Cl.[Br-]; barrier 92 kJ/mol, ΔE -1 kJ/mol
3. C=CC.CCl.[Br-]; barrier 370 kJ/mol, ΔE 95 kJ/mol

---

Reactions of CS(=O)CBr.[OH-]
1. C/S([O-])=C/Br.O; barrier 2 kJ/mol, ΔE -38 kJ/mol
2. C=S([O-])CBr.O; barrier 22 kJ/mol, ΔE -6 kJ/mol
3. CS(=O)CO.[Br-]; barrier 53 kJ/mol, ΔE -208 kJ/mol

---

Reactions of CBr.[N-]=[N+]=[N-]
1. CN=[N+]=[N-].[Br-]; barrier 40 kJ/mol, ΔE -72 kJ/mol